Calculated reactions, lowest barriers found (gas phase, electronic energies; products apart; machine-learned potential, ±0.02 eV)

CCNSC(Br)CC
1. Br.C/C=C/SNCC; ΔE = 0.85 eV, barrier 1.79 eV  (loss of hydrogen bromide)
2. CC=N.CCC(S)Br; ΔE = 0.39 eV, barrier 3.44 eV